Calculated reactions (gas phase, electronic energies; closed-shell steps only; ±0.7 kcal/mol)

CC/C=C(/CBr)C(C)(C)O

| product | barrier (kcal/mol) | kind |
|---|---|---|
| C=C(C)/C(=C\CC)CBr.O | 68.4 | loss of water |
| CCCC1(CBr)OC1(C)C | 73.3 |  |
| C.C/C=C\C(CBr)=C(/C)O | 86.2 | loss of methane |
| C.CC/C=C(/CBr)C(C)=O | 87.1 | loss of methane |